Easiest reactions found, calculated (electronic energies, gas phase; reactants and products apart; closed-shell steps only; from a machine-learned potential)

Reactions of CCC(C#CO)CCCN

| product | reaction energy (kcal/mol) | barrier (kcal/mol) |
|---|---|---|
| C=CCN.CCC=C=CO | 16.7 ± 0.7 | 53.4 ± 0.7 |
| C=C.NCCCC=C=CO | 19.5 ± 0.7 | 57.6 ± 0.7 |
| CCC(C=C=O)CCCN | -29.1 ± 0.7 | 61.5 ± 0.7 |
| C=CCC(C#CO)CC.N | 14.3 ± 0.7 | 73.8 ± 0.7 |
| C[C@H]1/C(=C/O)[C@@H]1CCCN | -6.6 ± 0.7 | 78.7 ± 2.1 |
| C=N.CCC(C#CO)CC | 21.5 ± 0.7 | 85.6 ± 2.1 |
| C#CO.CC/C=C/CCN | 24.8 ± 0.7 | 103.8 ± 0.8 |

Reactions of CC1SC=C1C(Cl)=C=S

| product | reaction energy (kcal/mol) | barrier (kcal/mol) |
|---|---|---|
| C/C=C(/C=S)C(Cl)=C=S | 1.1 ± 0.6 | 26.4 ± 0.7 |
| C/C=C(\C=S)C(Cl)=C=S | 0.4 ± 0.6 | 32.5 ± 0.6 |
| C[C@H]1S[C@H]2C(=S)C(Cl)=C21 | 14.0 ± 0.7 | 32.6 ± 0.6 |
| CC(Cl)C(=C=C=S)C=S | 5.6 ± 0.7 | 58.8 ± 2.1 |

Reactions of C/N=C(\F)CO.NC1=CNC1O

| product | reaction energy (kcal/mol) | barrier (kcal/mol) |
|---|---|---|
| C/N=C(/CO)NC1=CNC1O.F | -2.9 ± 0.8 | 31.2 ± 0.8 |
| CN[C@](F)(CO)[C@H]1N[C@H](O)C1=N | -26.1 ± 0.8 | 34.6 ± 0.9 |
| CN([C@H](F)CO)[C@@]1(N)C=N[C@@H]1O | -16.0 ± 0.8 | 45.9 ± 0.9 |
| CN[C@](F)(CO)O[C@H]1NC=C1N | -10.6 ± 0.8 | 48.3 ± 0.9 |

Reactions of CC1CN1/C=C/N

| product | reaction energy (kcal/mol) | barrier (kcal/mol) |
|---|---|---|
| C=CC/N=C\CN | -6.4 ± 0.5 | 35.2 ± 0.5 |
| C=C(C)/N=C\CN | -14.1 ± 0.5 | 43.6 ± 0.5 |
| C=CC/N=C/CN | -11.0 ± 0.5 | 53.9 ± 0.5 |

Reactions of C[C@]1(N)CCOC[C@@H]1Br

| product | reaction energy (kcal/mol) | barrier (kcal/mol) |
|---|---|---|
| CC1([NH3+])CCOC[C-]1Br | 62.7 ± 0.6 | 71.6 ± 0.6 |
| CC1=CCOCC1Br.N | 16.6 ± 0.6 | 77.7 ± 0.6 |
| C=C1CCOCC1Br.N | 18.5 ± 0.6 | 78.0 ± 0.6 |
| C=C[C@](C)(N)[C@@H](Br)CO | 13.5 ± 0.6 | 83.0 ± 0.6 |

Reactions of C=C[C@](N)(CC)[C@H](S)SC

| product | reaction energy (kcal/mol) | barrier (kcal/mol) |
|---|---|---|
| C=CC(N)(C=S)CC.CS | 19.1 ± 0.7 | 34.4 ± 0.7 |
| CCC1(N)CC1.CSC=S | 16.7 ± 0.7 | 65.6 ± 2.1 |
| C=C.CCC(=N)C(S)SC | 16.4 ± 0.7 | 101.1 ± 0.7 |